Calculated relative energies of isomers, kJ/mol (electronic energies, gas phase; best shapes found; ±2 kJ/mol)

| isomer | energy |
|---|---|
| CC/C(N)=C\C=N\C | 0 |
| CCC(=N)/C=C/NC | 4 |
| CCC(N)=C=CNC | 94 |
| C/C=C([NH3+])/[C-]=C\NC | 328 |